Computed reactions and their energies (gas phase, electronic energies; ±1.2 kJ/mol)

**O=C=C/C=C\C=O**

| product | reaction energy (kJ/mol) | kind |
|---|---|---|
| O=c1cccco1 | -109 | ring closure (ring of 6) |
| O=C=C=C/C=C\O | 61 | [1,5] hydrogen shift |
| O=CC1C=CC1=O | 37 | ring closure (ring of 4) |
| O=C=CC=C=CO | 117 | [1,3] hydrogen shift |